Lowest calculated barriers found (gas phase, no zero-point energy; products apart; closed-shell steps only)

reaction, barrier, reaction energy (eV)
CSN=C1CNC1>>C=S.N=C1CNC1  2.60 ± 0.02  +0.93 ± 0.02
CSN=C1CNC1>>C.S=NC1=CNC1  3.35 ± 0.02  +1.32 ± 0.09
CSN=C1CNC1>>CSNC1=CNC1  3.85 ± 0.02  +0.47 ± 0.02
C/C=C(/C)C(CO)ON>>C=O.CC/C(C)=C/ON  2.03 ± 0.03  +0.85 ± 0.03
C/C=C(/C)C(CO)ON>>CC[C@@]1(C)OC[C@@H]1ON  2.94 ± 0.03  +0.23 ± 0.03
C/C=C(/C)C(CO)ON>>C=C/C(C)=C\CO.NO  3.15 ± 0.03  +0.70 ± 0.03
C/C=C(/C)C(CO)ON>>C[C@@H]1[C@H](C)OC[C@@H]1ON  3.32 ± 0.03  -0.40 ± 0.03
CC[Si](CO)(CO)OCF>>C=O.CC[Si](F)(CO)CO  1.56 ± 0.03  +0.22 ± 0.03
CC[Si](CO)(CO)OCF>>CC[Si](O)(CCO)OCF  2.92 ± 0.03  -2.07 ± 0.03
CC[Si](CO)(CO)OCF>>CC[Si](CO)(OC)OCF  3.58 ± 0.03  -1.27 ± 0.03
CC[Si](CO)(CO)OCF>>C=C.OC[SiH](CO)OCF  3.66 ± 0.03  +1.58 ± 0.03
CC[Si](CO)(CO)OCF>>CC[Si](C=O)(CO)OCF.[H][H]  4.18 ± 0.03  +1.35 ± 0.03